Calculated barriers (electronic energies, gas phase; relative to separate molecules; closed-shell steps only)

C=C1C=NC(C)C(=S)O1
  Cc1cnc(C)c(=S)o1   Ea = 56 ± 1 kcal/mol  ([1,5] hydrogen shift)
  C=C1C=NC(C)=C(S)O1   Ea = 58 ± 1 kcal/mol  ([1,3] hydrogen shift)
  C#C/C=N\C(C)C(=O)S   Ea = 75 ± 1 kcal/mol
  C#C/C=N\C(C)C(O)=S   Ea = 82 ± 1 kcal/mol

C=C1CCCC(C)(Br)N1S
  CC1(Br)CCCC(CS)=N1   Ea = 56 ± 1 kcal/mol  ([1,3] shift of a group)
  C=C(Br)CCC/C(C)=N/S   Ea = 62 ± 1 kcal/mol
  C/C(Br)=C\CC/C(C)=N/S   Ea = 72 ± 1 kcal/mol
  C/C(Br)=C/CC/C(C)=N/S   Ea = 74 ± 1 kcal/mol
  CC1=CCCC(C)(Br)N1S   Ea = 78 ± 2 kcal/mol
  C=C1CCC=C(C)[NH+]1S.[Br-]   Ea = 83 ± 1 kcal/mol  (loss of bromide)
  C=C(Br)CCCC(=C)NS   Ea = 84 ± 1 kcal/mol

BCC(C)F.O=NCC#CP
  CC(F)CB/C(=C/P)CN=O   Ea = -1 ± 1 kcal/mol  (addition)
  BON(CC#CP)CC(C)F   Ea = 21 ± 1 kcal/mol
  CC(F)C[BH2-][N+](=O)CC1=CP1   Ea = 49 ± 2 kcal/mol

CC(=O)N/C(C#N)=C1\CO1
  CC(=O)NC1(C#N)CC1=O   Ea = 30 ± 2 kcal/mol  ([1,3] shift of a group)
  Cc1[nH+]c(C#N)c(C[O-])o1   Ea = 42 ± 1 kcal/mol
  CC1=N[C@H](C#N)[C@@]2(CO2)O1   Ea = 77 ± 1 kcal/mol
  C[C@H]1N=C(C#N)[C@@]2(CO2)O1   Ea = 80 ± 1 kcal/mol
  C.N#C/C(N=C=O)=C1/CO1   Ea = 85 ± 1 kcal/mol  (loss of methane)

CCC1=NCNS1
  CCC1=S=NCN1   Ea = 67 ± 1 kcal/mol  ([1,4] hydrogen shift)
  CC/C(S)=N/C=N   Ea = 70 ± 2 kcal/mol
  CCC(=S)/N=C\N   Ea = 72 ± 1 kcal/mol
  CCC(=S)NC=N   Ea = 79 ± 1 kcal/mol
  CCC1=[NH+][CH-]NS1   Ea = 81 ± 1 kcal/mol  ([1,2] hydrogen shift)

NCC(=O)/C(CCl)=N/O
  C=C(N=O)C(=O)CN.Cl   Ea = 47 ± 1 kcal/mol  (loss of hydrogen chloride)
  NCC(=O)/C(CCl)=[NH+]/[O-]   Ea = 57 ± 1 kcal/mol  ([1,2] hydrogen shift)
  O/N=C(\CCl)C1(O)CN1   Ea = 61 ± 1 kcal/mol
  N[C@H]1C(=O)[C@@H](CCl)N1O   Ea = 66 ± 1 kcal/mol
  N/C=C(O)\C(CCl)=N\O   Ea = 70 ± 1 kcal/mol  ([1,3] hydrogen shift)
  O=C1CNC1(CCl)NO   Ea = 71 ± 1 kcal/mol
  NCC(=O)C(CCl)N=O   Ea = 79 ± 1 kcal/mol  ([1,3] hydrogen shift)
  NC/C(O)=C(/CCl)N=O   Ea = 85 ± 1 kcal/mol  ([1,5] hydrogen shift)

CCC(F)(C(C)=S)C(C)C
  CC[C@]1(C)S[C@]1(F)C(C)C   Ea = 56 ± 1 kcal/mol
  C/C=C(\C(C)=S)C(C)C.F   Ea = 57 ± 1 kcal/mol  (loss of hydrogen fluoride)
  CCC(C(C)=S)=C(C)C.F   Ea = 58 ± 1 kcal/mol  (loss of hydrogen fluoride)
  C=C(S)C(F)(CC)C(C)C   Ea = 60 ± 1 kcal/mol  ([1,3] hydrogen shift)

NS(=O)(=O)CF
  N=S(=O)(O)CF   Ea = 48 ± 1 kcal/mol  ([1,3] hydrogen shift)
  NS(=O)(O)=CF   Ea = 70 ± 1 kcal/mol  ([1,3] hydrogen shift)
  F.O=S1(=O)CN1   Ea = 75 ± 1 kcal/mol  (loss of hydrogen fluoride)
  NS1(=O)(F)CO1   Ea = 81 ± 1 kcal/mol
  CF.N=S(=O)=O   Ea = 91 ± 1 kcal/mol  (loss of fluoromethane)